Easiest computed reactions found for CSCC=C=O, by partner (electronic energies, gas phase; relative to separate molecules; from a machine-learned potential, ±0.8 kcal/mol)

- methylenetrimethylphosphorane → CSC/C=C1\CP(C)(C)(C)O1 (barrier -3.5 kcal/mol, reaction energy -37.5 kcal/mol)
- cyclopentadiene → CSC[C@H]1C(=O)[C@H]2CC=C[C@@H]12 (barrier 11.4 kcal/mol, reaction energy -26.0 kcal/mol)
- furan → CSC/C=C1\O[C@H]2C=C[C@@H]1O2 (barrier 20.4 kcal/mol, reaction energy 1.9 kcal/mol)
- hydroxylamine → CSC/C=C(/O)ON (barrier 35.3 kcal/mol, reaction energy -14.4 kcal/mol)
- boron trifluoride → C=[S+]C/C=C/O[B-](F)(F)F (barrier 36.7 kcal/mol, reaction energy 25.1 kcal/mol)
- pyridine → CSC[C@H]1C(=O)[C@H]2C=C[C@@H]1N=C2 (barrier 37.0 kcal/mol, reaction energy -10.8 kcal/mol)